Computed reactions, easiest found (electronic energies, gas phase; reactants and products apart; closed-shell steps only)

reactant: CC[C@@H]1CC[C@]1(Cl)C(C)=N
product: CCC1CC=C1C(C)=N.Cl
reaction energy: 80 ± 3 kJ/mol
barrier: 247 ± 3 kJ/mol

reactant: CC[C@@H]1CC[C@]1(Cl)C(C)=N
product: CC#N.CC[C@@H]1CC[C@H]1Cl
reaction energy: 22 ± 3 kJ/mol
barrier: 406 ± 3 kJ/mol

reactant: CC[C@@H]1CC[C@]1(Cl)C(C)=N
product: C.CC[C@@H]1CC[C@]1(Cl)C#N
reaction energy: 28 ± 3 kJ/mol
barrier: 426 ± 3 kJ/mol

reactant: CC/N=C/SC(O)S
product: CCNC=S.OC=S
reaction energy: -1 ± 2 kJ/mol
barrier: 158 ± 2 kJ/mol

reactant: CC/N=C/SC(O)S
product: CC/N=C/SC=S.O
reaction energy: 43 ± 2 kJ/mol
barrier: 187 ± 2 kJ/mol

reactant: CC/N=C/SC(O)S
product: CC/N=C/S.OC=S
reaction energy: 47 ± 2 kJ/mol
barrier: 188 ± 2 kJ/mol

reactant: CC/N=C/SC(O)S
product: CC/N=C/SC=O.S
reaction energy: 42 ± 2 kJ/mol
barrier: 197 ± 2 kJ/mol

reactant: NOC/C=N\C(N)=C=O
product: C=C/N=C(/N)C(=O)ON
reaction energy: -165 ± 3 kJ/mol
barrier: 70 ± 3 kJ/mol

reactant: B/C(=N\CC)OC(C)C
product: B/C(O)=N\CC.C=CC
reaction energy: 76 ± 3 kJ/mol
barrier: 254 ± 3 kJ/mol

reactant: CNNCON1CC1C
product: C=NNC.CC1CN1O
reaction energy: 51 ± 3 kJ/mol
barrier: 240 ± 3 kJ/mol

reactant: CNNCON1CC1C
product: C[NH2+]N[CH-]ON1CC1C
reaction energy: 278 ± 3 kJ/mol
barrier: 291 ± 3 kJ/mol

reactant: CNNCON1CC1C
product: CC1C=N1.CNNCO
reaction energy: -19 ± 3 kJ/mol
barrier: 309 ± 3 kJ/mol

reactant: ON1C=CSC1
product: C=[N+](O)/C=C\[S-]
reaction energy: 67 ± 2 kJ/mol
barrier: 106 ± 2 kJ/mol

reactant: ON1C=CSC1
product: O[S+]1[CH-]C=NC1
reaction energy: -33 ± 2 kJ/mol
barrier: 130 ± 9 kJ/mol

reactant: ON1C=CSC1
product: OC1C=NCS1
reaction energy: -168 ± 2 kJ/mol
barrier: 140 ± 9 kJ/mol

reactant: ON1C=CSC1
product: O.c1cscn1
reaction energy: -204 ± 2 kJ/mol
barrier: 145 ± 9 kJ/mol

reactant: ON1C=CSC1
product: OC/N=C\C=S
reaction energy: -76 ± 2 kJ/mol
barrier: 210 ± 9 kJ/mol

reactant: ON1C=CSC1
product: ON1[C]CSC1
reaction energy: 92 ± 2 kJ/mol
barrier: 259 ± 2 kJ/mol

reactant: ON1C=CSC1
product: [O-][N+]1=CCSC1
reaction energy: -11 ± 2 kJ/mol
barrier: 276 ± 2 kJ/mol

reactant: CC[C@@H](C)[C@](N)(CC)CSS
product: C/C=C(/N)CSS.CCCC
reaction energy: 62 ± 3 kJ/mol
barrier: 434 ± 3 kJ/mol

reactant: C#CCNNC.N=CC(=N)N=O
product: CNNC=C=CC(N)(C=N)N=O
reaction energy: -116 ± 4 kJ/mol
barrier: 125 ± 4 kJ/mol

reactant: COCC([SiH3])(Cl)OC
product: CO/C=C(\[SiH3])OC.Cl
reaction energy: 70 ± 2 kJ/mol
barrier: 159 ± 2 kJ/mol

reactant: COCC([SiH3])(Cl)OC
product: C=C(Cl)OC.CO[SiH3]
reaction energy: -40 ± 2 kJ/mol
barrier: 173 ± 2 kJ/mol

reactant: COCC([SiH3])(Cl)OC
product: COCC(=[SiH2])OC.Cl
reaction energy: 155 ± 2 kJ/mol
barrier: 206 ± 2 kJ/mol

reactant: CCC=C=CON(C)CC
product: C=NCC.CC/C=C/C=O
reaction energy: -183 ± 3 kJ/mol
barrier: 117 ± 3 kJ/mol

reactant: CCC=C=CON(C)CC
product: C=NCC.CC/C=C\C=O
reaction energy: -171 ± 3 kJ/mol
barrier: 119 ± 3 kJ/mol

reactant: CCC=C=CON(C)CC
product: C/C=N\C.CC/C=C/C=O
reaction energy: -185 ± 3 kJ/mol
barrier: 120 ± 3 kJ/mol

reactant: CC1=NC=CC(O)O1
product: CC(=O)/N=C\C=C/O
reaction energy: 35 ± 2 kJ/mol
barrier: 134 ± 2 kJ/mol

reactant: CC1=NC=CC(O)O1
product: CC1N=CC=C(O)O1
reaction energy: 9 ± 2 kJ/mol
barrier: 214 ± 2 kJ/mol

reactant: CC1=NC=CC(O)O1
product: CC1(O)N=CC=CO1
reaction energy: 14 ± 2 kJ/mol
barrier: 238 ± 2 kJ/mol

reactant: CC1=NC=CC(O)O1
product: C=C1N=CCC(O)O1
reaction energy: 43 ± 2 kJ/mol
barrier: 284 ± 2 kJ/mol

reactant: CC1=NC=CC(O)O1
product: O[C@@H]1C=CN2C[C@@H]2O1
reaction energy: 152 ± 2 kJ/mol
barrier: 353 ± 9 kJ/mol

reactant: CC1=C[C@@H]2OCO[C@@]1(C)P2
product: C[C@H]1C=CP[C@]1(C)OC=O
reaction energy: -84 ± 3 kJ/mol
barrier: 182 ± 3 kJ/mol

reactant: CC1=C[C@@H]2OCO[C@@]1(C)P2
product: CC1=CC(OCO)P=C1C
reaction energy: -18 ± 3 kJ/mol
barrier: 218 ± 3 kJ/mol

reactant: CC1=C[C@@H]2OCO[C@@]1(C)P2
product: CC1=CC=PC1(C)OCO
reaction energy: -20 ± 3 kJ/mol
barrier: 220 ± 3 kJ/mol

reactant: CC1=C[C@@H]2OCO[C@@]1(C)P2
product: C[C@@H]1[C@@H]2[C@@H]3OCO[C@@]1(C)P23
reaction energy: 16 ± 3 kJ/mol
barrier: 282 ± 9 kJ/mol